Isomers by computed energy, kcal/mol (electronic energies, gas phase; best shapes found; ±0.7 kcal/mol)

N#CCC(=O)CC(F)(F)F  0.0
N#C/C=C(/O)CC(F)(F)F  3.7
N#CC/C(O)=C/C(F)(F)F  8.1
N#CC/C(O)=C\C(F)(F)F  10.6
N=C=CC(=O)CC(F)(F)F  17.5

C=C1O[C@@H](C)[Si@H](C)O1  0.0
C=C[SiH](C)CC(=O)O  0.1
C[C@@H]1OC(=O)C[Si@H]1C  0.2
C[C@@H]1OC(O)=C[Si@H]1C  14.2
CC(=O)[SiH](C)CC=O  16.0
C[C@H](O)[Si@H](C)C=C=O  19.9
C=[Si](C)C(C)OC=O  39.2

O=C[Si](S)(CCO[SiH3])ONO  0.0
O=C[Si](S)(CCO)ONO[SiH3]  6.0
O=C([SiH3])[Si](S)(CCO)ONO  25.0
OCC[Si@@]1(ONO)S[C@]1(O)[SiH3]  30.0

CC1(C)CC=C2N=COC21  0.0
CC1(C)C=CC2=NCOC21  5.0
C=NC1C=CC(C)(C)C1=O  7.1
C=C(C)/C=C\C1=COCN1  28.3
CC1(C)C=C[C-]2[NH+]=COC21  45.2
C=N[C]/C=C\C(C)(C)C=O  51.9

O=CSC1=NOC2(CO2)NS1  0.0
O=CS/C(=N/O)S/N=C1/CO1  11.1
O=CSC(N=O)S/N=C1/CO1  27.3
O=CS[C@@H]1[N-]O[C@]2(CO2)N=[S+]1  43.8

CCC(CC)/C(C)=N/N  0.0
CCC(CC)/C(C)=N\N  0.4
CCC(CC)C(C)N=N  9.3